Calculated relative energies of isomers, eV (electronic energies, gas phase; best shapes found; ±0.03 eV)

CN1[SiH2]N=CC1(C)C  0.00
CN([SiH3])C(C)(C)C#N  0.83
CN1[SiH2]N[C]C1(C)C  1.38
CC1(C)[C]NCN1[SiH3]  2.22

C=C(O)CC(O)C(C)=S  0.00
C/C(CC=O)=C(/C)SO  0.47
C=C1C[C@@H](O)[C@@]1(C)SO  0.90
C=C(CC=O)[C-](C)[SH+]O  1.98